Isomers by computed energy, kcal/mol (gas phase, no zero-point energy; best shapes found; machine-learned potential, ±0.6 kcal/mol)

| isomer | energy |
|---|---|
| CC(C)(C(=O)Cl)C(O)Br | 0.0 |
| CO[C@@H](Cl)[C@](C)(Br)C=O | 22.6 |
| CO[C@@](Cl)(Br)[C@H](C)C=O | 23.7 |
| CO/C(Cl)=C(\C)C(O)Br | 30.1 |

---

| isomer | energy |
|---|---|
| O=C(Cl)[C@@H]1C(=O)SN[C@]1(O)Br | 0.0 |
| O=C=C(C(=O)Cl)C(O)(Br)NS | 15.3 |
| O=C=C1[C@@](O)(Br)NS[C@@]1(O)Cl | 28.2 |

---

| isomer | energy |
|---|---|
| O=C(CCc1ccccc1)CC(F)F | 0.0 |
| O/C(=C\Cc1ccccc1)CC(F)F | 9.2 |
| O/C(=C/Cc1ccccc1)CC(F)F | 10.5 |
| C=C(CC(F)F)OC1C=CC=CC1=C | 51.5 |

---

| isomer | energy |
|---|---|
| O=C(CS)C[N+](=O)[O-] | 0.0 |
| O=NOCC(=O)CS | 0.8 |
| O=C(/C=[N+](/[O-])O)CS | 3.4 |
| C=[N+]([O-])OC(=O)CS | 9.6 |
| C=[N+]([O-])OCC(=O)S | 14.8 |
| O=C1CS[N+]([O-])(O)C1 | 21.2 |

---

| isomer | energy |
|---|---|
| C=C(CC)C[SiH](F)Br | 0.0 |
| C[C@@]1(Br)CC[Si@H](F)C1 | 11.4 |
| CC[C@]1(Br)C[Si@H](F)C1 | 27.7 |

---

| isomer | energy |
|---|---|
| C=C1CC(F)CC=C1C | 0.0 |
| CC1=C(C)CC(F)C=C1 | 2.5 |
| C=C1[C@@H]2[C@H](F)CC[C@]12C | 25.6 |
| CC1=C2C[C@@H](F)C[C@H]1C2 | 56.4 |